Addition: 6 computed examples (gas phase, no zero-point energy; relative to separate molecules; closed-shell steps only; from a machine-learned potential)

(barrier, reaction energy; kcal/mol)
C=CO.N#C/C=C/CCl → N#CC(CC=O)CCCl: 32.0 ± 0.6, -31.4 ± 0.6
CN(C)/C=C/CCl.NO → CN(C)CC(CCl)ON: 59.1 ± 0.7, -10.7 ± 0.6
CS.FC(F)/C=C/CCl → CSC(CCl)CC(F)F: 45.6 ± 0.6, -24.7 ± 0.6
O=CO.OCC/C=C/CCl → OCCC(/C=C/Cl)C(O)O: 44.8 ± 0.7, 0.3 ± 0.7
C=P.FC/C=C\CCl → F/C=C\C(CP)CCl: 22.7 ± 0.6, -27.6 ± 0.6
C=CCCl.C=CO → OCCC/C=C/Cl: 39.0 ± 2.1, -20.6 ± 0.5